Loss of isocyanic acid: 12 computed examples (gas phase, electronic energies; products apart; closed-shell steps only)

barrier, reaction energy in kJ/mol
NC(=O)CC=O → C=CO.N=C=O: 185 ± 2, 103 ± 2
NC(=O)CC(=O)CCO → C=C(O)CCO.N=C=O: 194 ± 3, 120 ± 3
C=CCC(N)=O → C=CC.N=C=O: 243 ± 2, 65 ± 2
CN(N=C=O)C(C)(P)CO → C=NC(C)(P)CO.N=C=O: 254 ± 9, -76 ± 3
CC(=O)O/C=C/CC(N)=O → C=CCOC(C)=O.N=C=O: 262 ± 3, 75 ± 3
[N-]=[N+]=C/C=C/CC(N)=O → C=CCC=[N+]=[N-].N=C=O: 270 ± 3, 96 ± 3
NC(=O)C/C=C\O → C=CCO.N=C=O: 290 ± 2, 109 ± 2
C=CC(C(N)=O)=C(C)C → CC=C=C(C)C.N=C=O: 292 ± 3, 115 ± 3
C=CC(C(N)=O)=C(C)C → C=CC=C(C)C.N=C=O: 308 ± 3, 59 ± 3
CC(C)(C)C/C=C/C(N)=O → C=CCC(C)(C)C.N=C=O: 327 ± 3, 80 ± 3
CP(C)CC(N)=O → CP(C)C.N=C=O: 356 ± 2, 68 ± 2
CC(=O)O/C=C/CC(N)=O → C/C=C/OC(C)=O.N=C=O: 358 ± 3, 65 ± 3